Calculated reaction energies (electronic energies, gas phase; relative to the pair in contact; products in contact; ±2 kJ/mol)

From C[Si](C)(C)C=O.[BH4-]

| product | reaction energy (kJ/mol) |
|---|---|
| [BH3-]CO[Si](C)(C)C | -187 |
| [BH3-]OC[Si](C)(C)C | -121 |
| [BH3-]C(O)[Si](C)(C)C | -88 |
| BO[CH-][Si](C)(C)C.[H][H] | 61 |

From CC#Cc1ccco1.[Br-]

| product | reaction energy (kJ/mol) |
|---|---|
| CC#C/C([O-])=C/C=C/Br | 131 |
| Brc1ccco1.[C-]#CC | 349 |